Substituent effects on [R]C1CC(=O)OC1=O ([1,3] hydrogen shift), calculated (electronic energies, gas phase; closed-shell steps only; lowest routes found)

R = carboxymethyl: O=C(O)CC1CC(=O)OC1=O → O=C(O)CC1C=C(O)OC1=O

R,barrier / kJ/mol,reaction energy / kJ/mol
bromo,330 ± 2,+80 ± 2
tert-butyl,331 ± 2,+87 ± 2
silyl,331 ± 2,+85 ± 2
trimethylsilyl,332 ± 3,+93 ± 3
fluoro,333 ± 2,+82 ± 2
trifluoromethyl,333 ± 3,+84 ± 3
chloro,333 ± 2,+81 ± 2
trifluoromethoxy,335 ± 4,+84 ± 4
oxiranyl,335 ± 2,+92 ± 2
vinyl,336 ± 2,+87 ± 2
propynyl,336 ± 2,+95 ± 2
ethynyl,336 ± 2,+90 ± 2
2-oxopropyl,337 ± 2,+97 ± 2
cyclopropyl,337 ± 2,+92 ± 2
ethyl,338 ± 2,+92 ± 2
formyl,339 ± 2,+93 ± 2
cyclobutyl,342 ± 2,+90 ± 2
carboxymethyl,343 ± 2,+89 ± 2
dimethylamino,344 ± 3,+87 ± 3
cyanomethyl,344 ± 3,+85 ± 3
2-hydroxyethyl,344 ± 2,+101 ± 2
methylthio,346 ± 3,+87 ± 3
propargyl,346 ± 2,+90 ± 2
fluoromethyl,346 ± 3,+91 ± 3
dimethylphosphino,347 ± 3,+88 ± 3
carbamoyl,351 ± 3,+95 ± 3